Computed reactions, easiest found (gas phase, no zero-point energy; products apart; ±0.6 kcal/mol)

reaction, reaction energy, barrier (kcal/mol)
C/C(Br)=N/C(=O)C(C)N >> CC(Br)N=C=O.CC=N  14.3  51.7
C/C(Br)=N/C(=O)C(C)N >> C=CN.CC(Br)N=C=O  17.3  52.7
C/C(Br)=N/C(=O)C(C)N >> C=C(Br)NC(=O)C(C)N  0.3  74.7